Computed reactions, easiest found (gas phase, no zero-point energy; relative to separate molecules)

CC(=O)CCC(=O)/N=C\C1CO1
- CC(=O)CC/C(O)=N/C=C1\CO1: activation energy 178 ± 4 kJ/mol   ΔE = 72 ± 4 kJ/mol
- C=C1CC[C@@](O)(/N=C\[C@@H]2CO2)O1: activation energy 215 ± 4 kJ/mol   ΔE = 71 ± 4 kJ/mol
- CC(=O)CCC1=NCC(=O)CO1: activation energy 273 ± 4 kJ/mol   ΔE = -101 ± 4 kJ/mol
- CC(=O)CCC(=O)N=C=CCO: activation energy 329 ± 4 kJ/mol   ΔE = -6 ± 4 kJ/mol
FCc1ccc(C2CO2)cc1
- O=CCc1ccc(CF)cc1: activation energy 223 ± 9 kJ/mol   ΔE = -88 ± 3 kJ/mol
- CC(=O)c1ccc(CF)cc1: activation energy 270 ± 9 kJ/mol   ΔE = -125 ± 3 kJ/mol
Br.OB(O)c1ccccc1
- OB(O)C1(Br)C=CC=CC1: activation energy 158 ± 4 kJ/mol   ΔE = 51 ± 3 kJ/mol
- OB(O)C1(Br)C=CCC=C1: activation energy 158 ± 3 kJ/mol   ΔE = 58 ± 3 kJ/mol
- OB(O)[C@H]1C=C[C@H](Br)C=C1: activation energy 164 ± 3 kJ/mol   ΔE = 56 ± 3 kJ/mol
- OB(O)[C@@H]1C=CC=C[C@H]1Br: activation energy 167 ± 3 kJ/mol   ΔE = 60 ± 3 kJ/mol
- OB(O)C1=CC=CCC1Br: activation energy 172 ± 3 kJ/mol   ΔE = 46 ± 3 kJ/mol
- OB(O)C1=CC=CC(Br)C1: activation energy 172 ± 3 kJ/mol   ΔE = 40 ± 3 kJ/mol
- OB(O)C1=CCC(Br)C=C1: activation energy 173 ± 3 kJ/mol   ΔE = 51 ± 3 kJ/mol
- OB(O)C1=CC(Br)CC=C1: activation energy 180 ± 3 kJ/mol   ΔE = 53 ± 3 kJ/mol
C=Cc1ccccc1.O=[O+][O-]
- c1ccc(C2COOO2)cc1: activation energy 7 ± 2 kJ/mol   ΔE = -226 ± 2 kJ/mol
- C=CC1=C[C@@H]2OOO[C@@H]2C=C1: activation energy 49 ± 2 kJ/mol   ΔE = -97 ± 2 kJ/mol
- C=CC1=CC=C[C@@H]2OOO[C@H]12: activation energy 61 ± 2 kJ/mol   ΔE = -104 ± 2 kJ/mol
- C=C[C@@]12C=CC=C[C@@H]1OOO2: activation energy 63 ± 2 kJ/mol   ΔE = -87 ± 2 kJ/mol